Addition, calculated barrier and reaction energy (gas phase, electronic energies; relative to the pair in contact; closed-shell steps only)

(barrier, reaction energy; kcal/mol)
C=[NH2+].SCBr → [NH3+]CSCBr: 18.8 ± 0.3, -17.8 ± 0.3
CN=[N+]=[N-].O=[N+]=O → C=[N+]=NN[N+](=O)[O-]: 61.7 ± 0.5, 0.8 ± 0.5
SCc1cccs1.[C-]#N → N#CC1(CS)C=C[CH-]S1: 37.0 ± 0.6, 26.9 ± 0.6
SCCc1ccccc1.[C-]#N → N#CC1C=C[CH-]C=C1CCS: 36.8 ± 0.8, 31.3 ± 0.8
O=CCS.[Br-] → OC(Br)[CH-]S: 66.6 ± 0.4, 55.0 ± 0.4
SCc1ccco1.[Cl-] → [S-]CC1(Cl)CC=CO1: 47.4 ± 0.6, 27.0 ± 0.6
C[Si](C)(C)CS.[N-]=[N+]=[N-] → C[Si](C)(C)C(S)/N=N\[NH-]: 48.9 ± 0.6, 20.2 ± 0.7
C=C(C)CS.C=[NH2+] → CC(C)(C=[NH2+])CS: 23.4 ± 0.5, -34.8 ± 0.5
CC#CCS.CC(=O)[O-] → CC(=O)O/C(C)=[C-]\CS: 30.4 ± 0.6, 27.4 ± 0.6
CN=[N+]=[N-].[BH4-] → [BH3-]N/N=N\C: 24.0 ± 0.4, -29.2 ± 0.3
CC#CC1=[NH+]C=CC1.O → C/C(O)=C\C1=[NH+]C=CC1: 43.3 ± 0.6, -31.9 ± 0.6
CC#[O+].N#CCCN=[N+]=[N-] → CC(=O)NN=[N+]=CCC#N: 58.9 ± 0.7, -7.2 ± 0.7